Computed reactions, easiest found (gas phase, electronic energies; reactants and products apart; closed-shell steps only)

# CC=C=C(C)C(=O)NC=S
1. CC=C=C(C)C(=O)/N=C/S; barrier 41.8 ± 0.7 kcal/mol   energy change 15.4 ± 0.7 kcal/mol  ([1,3] hydrogen shift)
2. CC=C=C(C)/C(O)=N\C=S; barrier 50.9 ± 0.7 kcal/mol   energy change 19.7 ± 0.7 kcal/mol  ([1,3] hydrogen shift)
3. CC#CCC.O=C=NC=S; barrier 62.1 ± 0.7 kcal/mol   energy change 30.8 ± 0.7 kcal/mol
4. CC#CC(C)=C=O.NC=S; barrier 77.3 ± 0.7 kcal/mol   energy change 38.1 ± 0.7 kcal/mol
5. CC=C=CC.O=C=NC=S; barrier 80.6 ± 0.7 kcal/mol   energy change 32.8 ± 0.7 kcal/mol

# C=C1[C@@H]2[C@]1(CC)[C@@]2(N)O
1. C=C1CC1(CC)C(N)=O; barrier 24.4 ± 0.6 kcal/mol   energy change -38.6 ± 0.6 kcal/mol

# C#CC(=C)OCC[SiH3]
1. C#CC(C)=O.C=C[SiH3]; barrier 45.3 ± 0.6 kcal/mol   energy change 7.0 ± 0.6 kcal/mol
2. C=C=C=C.O=CC[SiH3]; barrier 54.9 ± 0.6 kcal/mol   energy change 14.2 ± 0.6 kcal/mol
3. C=C1OCC([SiH3])C1=C; barrier 65.4 ± 2.1 kcal/mol   energy change -32.9 ± 0.6 kcal/mol

# C=COCCN.O=CC(O)=C=S
1. NCCOC1COC=C(O)C1=S; barrier 30.9 ± 0.8 kcal/mol   energy change -34.4 ± 0.9 kcal/mol  ([4+2] cycloaddition)
2. CC(OCCN)OC(=C=S)C=O; barrier 35.5 ± 0.8 kcal/mol   energy change -14.6 ± 0.8 kcal/mol  (addition)

# CC(C)/C=C(\NCP)C(O)S
1. CC(C)/C=C(/C=S)NCP.O; barrier 42.3 ± 0.8 kcal/mol   energy change 8.1 ± 0.8 kcal/mol  (loss of water)
2. CC(C)/C=C(/C=O)NCP.S; barrier 42.4 ± 0.8 kcal/mol   energy change 8.2 ± 0.8 kcal/mol  (loss of hydrogen sulfide)

# CC(=C=O)C(C)CO
1. CC1=C(O)OCC1C; barrier 42.2 ± 0.3 kcal/mol   energy change -9.7 ± 0.3 kcal/mol
2. C[C@H]1C(=O)OC[C@H]1C; barrier 46.8 ± 0.3 kcal/mol   energy change -33.3 ± 0.3 kcal/mol
3. C/C=C(/C)C=O.C=O; barrier 55.2 ± 0.3 kcal/mol   energy change 16.1 ± 0.3 kcal/mol  (loss of formaldehyde)
4. C/C=C(\C)C=O.C=O; barrier 55.2 ± 0.3 kcal/mol   energy change 13.6 ± 0.3 kcal/mol  (loss of formaldehyde)
5. C[C@H]1[C@H](O)[C@@]1(C)C=O; barrier 55.3 ± 2.0 kcal/mol   energy change 3.8 ± 0.3 kcal/mol
6. C=CCO.CC#CO; barrier 73.3 ± 0.3 kcal/mol   energy change 55.8 ± 0.3 kcal/mol

# CC1(N=O)NCOC(=S)S1
1. C/C1=N/OSC(=S)OCN1; barrier 33.2 ± 0.7 kcal/mol   energy change 6.3 ± 0.7 kcal/mol  ([3,3] sigmatropic shift)
2. C/C(=N/O)SC(=S)OC=N; barrier 37.6 ± 0.7 kcal/mol   energy change -2.2 ± 0.7 kcal/mol
3. C/C1=N\OSC(=S)OCN1; barrier 51.2 ± 0.7 kcal/mol   energy change 23.3 ± 0.7 kcal/mol  ([3,3] sigmatropic shift)
4. C=C1NCOC(=S)S1.N=O; barrier 51.9 ± 2.1 kcal/mol   energy change 30.5 ± 0.7 kcal/mol

# CC1=C(F)SSN(C)C1
1. C=NSSC(F)C(=C)C; barrier 57.1 ± 0.8 kcal/mol   energy change 8.5 ± 0.6 kcal/mol
2. CN/C=C(/C)C(F)=S=S; barrier 64.7 ± 0.7 kcal/mol   energy change 3.3 ± 0.6 kcal/mol